Loss of hydrogen: 10 computed examples (electronic energies, gas phase; products apart; closed-shell steps only)

(barrier, reaction energy; kcal/mol)
[BH3-][OH+]/C=C/C(C)(C)C | BO/C=C/C(C)(C)C.[H][H] | 24.0 ± 0.6 | -14.4 ± 0.6
C[C@]1(O)[C@@H]2C[C@@H]2[Si@@H]1N | CC(=O)[C@@H]1C[C@@H]1[Si-]=[NH2+].[H][H] | 55.2 ± 0.6 | 27.1 ± 0.6
C/C(SN)=C(/O)S | C=C(SN)C(O)=S.[H][H] | 55.9 ± 0.5 | 23.1 ± 0.5
CC1=C(S)CCCC1 | C=C1CCCCC1=S.[H][H] | 57.5 ± 0.6 | 34.9 ± 0.6
C/N=C(\CCl)CBr | C=N/C(=C\Cl)CBr.[H][H] | 70.8 ± 0.5 | 35.8 ± 0.5
SCC1=CCCCN1 | SCC1=NCCC=C1.[H][H] | 75.2 ± 0.6 | 31.7 ± 0.6
CS[SiH2]C(C)Cl | C[C@H](Cl)[Si@@H]1CS1.[H][H] | 79.7 ± 0.4 | 29.9 ± 0.4
CCC(S)/C(O)=C/Br | C/C=C(S)\C(O)=C\Br.[H][H] | 89.3 ± 0.6 | 35.3 ± 0.6
OCC1NCCN1 | O=CC1NCCN1.[H][H] | 93.1 ± 0.5 | 26.5 ± 0.5
C1CNC1 | C1=NCC1.[H][H] | 106.5 ± 0.3 | 29.7 ± 0.3